Calculated start, saddle point and product (gas phase, electronic energies; from a machine-learned potential, ±9 kJ/mol)

CNOC(C)(C)N=N → C[N-]OC(C)(C)N=[NH2+] ([1,5] hydrogen shift)

Reactant (Å):
C -0.11 0.39 2.65
N -0.55 -0.28 1.44
O -0.24 0.63 0.37
C 0.17 -0.06 -0.79
C 1.29 -1.05 -0.53
C 0.57 1.03 -1.77
N -0.92 -0.82 -1.45
N -2.02 -0.74 -0.89
H -0.47 -0.19 3.50
H -0.49 1.41 2.72
H 0.98 0.41 2.68
H -1.56 -0.31 1.42
H 0.97 -1.83 0.14
H 2.13 -0.52 -0.08
H 1.62 -1.49 -1.48
H -0.25 1.73 -1.90
H 1.43 1.56 -1.38
H 0.82 0.58 -2.73
H -2.67 -1.29 -1.46

Transition state (Å), 164 kJ/mol above it:
C -0.62 0.41 2.62
N -0.43 -0.39 1.42
O 0.22 0.47 0.54
C 0.40 -0.15 -0.75
C 1.58 -1.11 -0.69
C 0.65 1.02 -1.69
N -0.76 -0.88 -1.20
N -1.83 -0.45 -0.57
H -1.19 -0.19 3.32
H -1.15 1.34 2.40
H 0.35 0.66 3.06
H -1.61 -0.37 0.53
H 1.40 -1.84 0.10
H 2.49 -0.56 -0.47
H 1.68 -1.62 -1.64
H -0.24 1.64 -1.75
H 1.48 1.61 -1.32
H 0.89 0.64 -2.68
H -2.61 -1.05 -0.81

Product (Å), at 151 kJ/mol:
C -0.37 0.35 2.73
N -0.38 -0.39 1.48
O 0.14 0.47 0.56
C 0.34 -0.17 -0.74
C 1.53 -1.10 -0.65
C 0.59 1.01 -1.67
N -0.79 -0.92 -1.22
N -1.96 -0.43 -0.78
H -0.84 -0.27 3.48
H -0.91 1.29 2.63
H 0.66 0.58 3.02
H -1.98 -0.14 0.19
H 1.34 -1.86 0.11
H 2.42 -0.53 -0.38
H 1.68 -1.58 -1.61
H -0.30 1.63 -1.73
H 1.42 1.61 -1.29
H 0.83 0.64 -2.66
H -2.72 -1.04 -1.04

Bond lengths, start to saddle to product (Å; atoms in order): N2–H12 1.02, 1.48, 2.07; N8–H12 2.39, 1.13, 1.02